Lowest calculated barriers found (gas phase, electronic energies; relative to separate molecules; products apart, ions in contact; closed-shell steps only)

# C=C(C)C(O)(S)N1NCC1=S

| product | reaction energy (kcal/mol) | barrier (kcal/mol) | kind |
|---|---|---|---|
| C/C(CSC1=NNC1)=C(/O)S | 4 ± 1 | 25 ± 1 | [3,3] sigmatropic shift |
| C=C(C)C(O)=S.SC1=NNC1 | 13 ± 1 | 29 ± 1 |  |
| C=C(C)C(=S)N1NCC1=S.O | 3 ± 1 | 38 ± 1 | loss of water |
| C=C(C)C(=O)N1NCC1=S.S | 1 ± 1 | 39 ± 1 | loss of hydrogen sulfide |
| C=C(C)C(O)(S)/N=[NH+]/C=C/[S-] | 6 ± 1 | 66 ± 1 |  |

# BrC12OCCC1=CCSO2

| product | reaction energy (kcal/mol) | barrier (kcal/mol) | kind |
|---|---|---|---|
| Br.C1=CC2=C(OCC2)OS1 | 18 ± 1 | 28 ± 1 | loss of hydrogen bromide |
| O=C1OCC/C1=C/CSBr | -26 ± 1 | 33 ± 1 |  |
| OC1(Br)OCC/C1=C/C=S | -7 ± 1 | 66 ± 1 |  |
| O=CCC1=C(Br)OSCC1 | 5 ± 1 | 79 ± 2 |  |

# CNP(C)C.O=CC1=NCC1

| product | reaction energy (kcal/mol) | barrier (kcal/mol) | kind |
|---|---|---|---|
| CP(C)NCN1CC/C1=C/O | -15 ± 1 | 43 ± 2 | addition |
| C=P(C)=[NH+]C.[O-]/C=C1/CCN1 | 45 ± 2 | 48 ± 2 | hydrogen transfer between molecules |

# CCSC(=C=C(C)C=O)NC

| product | reaction energy (kcal/mol) | barrier (kcal/mol) | kind |
|---|---|---|---|
| C=C.CNC(=S)/C=C(/C)C=O | -2 ± 1 | 38 ± 1 | loss of ethylene |
| CC[SH+]C(=C=C(C)C=O)[N-]C | 54 ± 1 | 64 ± 1 | [1,3] hydrogen shift |

# C/N=C/C1(O)CON1C

| product | reaction energy (kcal/mol) | barrier (kcal/mol) | kind |
|---|---|---|---|
| C/N=C/C(=O)CONC | -6 ± 1 | 37 ± 1 |  |
| C/N=C/C(O)=N\C.C=O | -27 ± 1 | 42 ± 2 | retro-[2+2] cycloaddition |
| C=NOC/C(O)=C\NC | -3 ± 1 | 44 ± 1 |  |

# C=NC(C)(/N=C\C(=O)F)OC

| product | reaction energy (kcal/mol) | barrier (kcal/mol) | kind |
|---|---|---|---|
| C#N.CO/C(C)=N\CC(=O)F | -7 ± 1 | 40 ± 1 | loss of hydrogen cyanide |
| C=N/C(C)=N/CC(=O)F.C=O | 6 ± 1 | 47 ± 1 | loss of formaldehyde |

# F[C@H]1O[C@@H]2CN[C@H]1C2

| product | reaction energy (kcal/mol) | barrier (kcal/mol) | kind |
|---|---|---|---|
| O[C@H](F)[C@@H]1CC=CN1 | 0 ± 1 | 70 ± 1 |  |
| F[C-]1O[C@@H]2C[NH2+][C@H]1C2 | 71 ± 1 | 73 ± 1 | hydrogen shift |
| F[C@H]1O[C@H]2[CH-][C@@H]1[NH2+]C2 | 64 ± 1 | 74 ± 1 | hydrogen shift |
| F[C@H]1O[C@H]2CC[C@@H]1N2 | -4 ± 1 | 76 ± 1 |  |
| O[C@H](F)[C@@H]1C=CCN1 | 2 ± 1 | 82 ± 1 |  |
| C[C@H]1CN=C[C@@H](F)O1 | 6 ± 1 | 106 ± 1 |  |

# CCCCC(C)(CC)CN

| product | reaction energy (kcal/mol) | barrier (kcal/mol) | kind |
|---|---|---|---|
| C=N.CCCCC(C)CC | 22 ± 1 | 103 ± 1 |  |
| C.CCCCC1(CN)CC1 | 25 ± 1 | 108 ± 2 | loss of methane |

# C=C1CCN2CC2(C)C1

| product | reaction energy (kcal/mol) | barrier (kcal/mol) | kind |
|---|---|---|---|
| C=C1CC[N+](=C)[C-](C)C1 | 18 ± 1 | 46 ± 1 | ring opening |
| C=C1CCN=C(C)CC1 | -18 ± 1 | 64 ± 2 |  |
| C=C1CC[NH+]2[CH-]C2(C)C1 | 48 ± 1 | 66 ± 1 | [1,2] hydrogen shift |
| C=C1CCNCC(=C)C1 | -7 ± 1 | 67 ± 1 |  |
| C=CC(=C)CC1(C)CN1 | 10 ± 1 | 74 ± 1 |  |

# C=CNC(=O)O.CC1=C(Br)CP1

| product | reaction energy (kcal/mol) | barrier (kcal/mol) | kind |
|---|---|---|---|
| CC1=PCC1(Br)CCNC(=O)O | -26 ± 1 | 26 ± 1 | addition |
| CC1(CCNC(=O)O)PC=C1Br | -18 ± 1 | 33 ± 1 | addition |
| C[C@H]1PC[C@]1(Br)C/C=N\C(=O)O | -12 ± 1 | 48 ± 1 | addition |
| C=CNC(O)(O)C1(C)PC=C1Br | 14 ± 1 | 53 ± 1 | addition |

# C=NC(=C=C=O)OC

| product | reaction energy (kcal/mol) | barrier (kcal/mol) | kind |
|---|---|---|---|
| COC1=NCC1=C=O | -5 ± 1 | 29 ± 1 | ring closure (ring of 4) |
| C=NC(=O)C(C)=C=O | -36 ± 1 | 52 ± 1 | [1,3] shift of a group |
| C=O.CN=C=C=C=O | 9 ± 1 | 52 ± 1 | loss of formaldehyde |
| C#N.COC#CC=O | 26 ± 1 | 59 ± 1 | loss of hydrogen cyanide |
| C=NC#CC=O.C=O | 31 ± 1 | 59 ± 1 | loss of formaldehyde |

# CC1(F)C=C1N.F[C@H]1O[C@@H](Cl)S1

| product | reaction energy (kcal/mol) | barrier (kcal/mol) | kind |
|---|---|---|---|
| C/C(F)=C(/N)[CH-][S+]1C(F)OC1Cl | -2 ± 1 | 35 ± 1 |  |